Computed reactions, easiest found (electronic energies, gas phase; products apart; closed-shell steps only; ±0.6 kcal/mol)

# CCc1c(C)ccn1C
→ CCC1=NC(C)C=C1C: activation energy 60 kcal/mol, ΔE = 3 kcal/mol  ([1,5] shift of a group)
→ CCC1(C)N=CC=C1C: activation energy 63 kcal/mol, ΔE = 5 kcal/mol  ([1,5] shift of a group)
→ C=C=C(C)/C(CC)=N/C: activation energy 112 kcal/mol, ΔE = 42 kcal/mol
→ C=C.Cc1ccn(C)c1: activation energy 119 kcal/mol, ΔE = 28 kcal/mol  (loss of ethylene)